Isomers, calculated energies in kcal/mol (gas phase, electronic energies; best shapes found; from a machine-learned potential, ±0.6 kcal/mol)

| isomer | energy |
|---|---|
| C[C@]1(C=O)CO[C@H](S)C1 | 0.0 |
| CC(C)(C=O)COC=S | 4.5 |
| CC(C=O)(CO)CC=S | 10.6 |
| COC(S)CC(C)=C=O | 20.2 |